Calculated start, saddle point and product (gas phase, no zero-point energy; from a machine-learned potential, ±1.4 kJ/mol)

CC(=O)/C=C/CC=O → CC1=CC(CC=O)O1 (ring closure (ring of 4))

Start (Å)
C -0.440 -0.134 -0.265
C 0.274 -0.018 0.857
C 1.212 -1.063 1.370
C 2.617 -0.521 1.482
O 3.580 -1.049 0.989
C -1.338 0.964 -0.718
C -2.080 0.723 -2.004
O -1.460 1.992 -0.084
H -0.379 -1.028 -0.874
H 0.175 0.903 1.422
H 0.905 -1.357 2.379
H 1.227 -1.947 0.736
H 2.721 0.415 2.060
H -2.714 -0.158 -1.901
H -2.684 1.589 -2.253
H -1.372 0.516 -2.807

Saddle point (Å), 211 kJ/mol above the start
C -0.062 -0.340 -0.866
C 0.494 0.107 0.374
C 1.118 -0.794 1.384
C 2.520 -0.364 1.744
O 3.461 -1.114 1.769
C -1.247 0.352 -0.796
C -2.293 0.664 -1.805
O -1.344 0.818 0.423
H 0.309 -1.101 -1.531
H 0.720 1.163 0.492
H 0.510 -0.697 2.292
H 1.106 -1.836 1.075
H 2.641 0.707 1.985
H -3.241 0.211 -1.519
H -2.439 1.743 -1.836
H -2.009 0.310 -2.792

Product (Å), 103 kJ/mol from the start
C 0.321 0.050 -0.983
C 0.389 0.549 0.437
C 0.782 -0.409 1.538
C 2.277 -0.550 1.604
O 2.871 -1.590 1.462
C -1.001 0.257 -0.924
C -2.216 0.158 -1.753
O -1.073 0.719 0.387
H 1.027 -0.299 -1.713
H 0.852 1.529 0.563
H 0.438 0.006 2.490
H 0.326 -1.383 1.378
H 2.836 0.388 1.788
H -2.957 -0.474 -1.264
H -2.656 1.144 -1.895
H -1.971 -0.265 -2.724

Bond lengths, start to saddle to product (Å; atoms in order): C2–O8 2.82, 1.97, 1.47